[1,4] hydrogen shift: 6 computed examples (electronic energies, gas phase; closed-shell steps only)

barrier, reaction energy in kJ/mol
- CCN(N)C1=C(Br)CCC1 → CC[N+](=N)[C-]1CCCC1Br: 322 ± 3, 24 ± 3
- CC#CC(C=[N+]([O-])[O-])CC#N → CC#C/C(=C/N([O-])O)CC#N: 103 ± 3, 67 ± 3
- CC(C)OC=C=N → CC(C)=[O+][CH-]C=N: 171 ± 2, 90 ± 2
- N#C/C(N)=C1\CO1 → N#CC(=N)[C-]1C[OH+]1: 201 ± 2, 197 ± 2
- C=C(CC)SC → [CH2-]/[S+]=C(\C)CC: 349 ± 9, 138 ± 2
- C/N=C(\C=S)C(C)SC → C[N-]/C(C=[SH+])=C(\C)SC: 220 ± 9, 188 ± 9